Computed reactions, easiest found (gas phase, electronic energies; from a machine-learned potential)

reaction, barrier, reaction energy (kcal/mol)
CCC(=O)C(F)=C=S>>CCC1=C(F)C(=S)O1  22 ± 1  +16 ± 1
CCC(=O)C(F)=C=S>>O=C1CCC1(F)C=S  46 ± 2  -3 ± 1